Computed reactions, easiest found (gas phase, electronic energies; reactants and products apart; closed-shell steps only; machine-learned potential)

C[SiH2]C/C(N)=N/O
- C=C(N)N(O)[SiH2]C: ΔE = +0.46 ± 0.02 eV, barrier 1.36 ± 0.02 eV
- C[SiH2]C/C(N)=[NH+]/[O-]: ΔE = +0.52 ± 0.02 eV, barrier 2.37 ± 0.02 eV
- C[Si@H]1C[C@@H](N)N1O: ΔE = +0.34 ± 0.02 eV, barrier 3.03 ± 0.02 eV
O=C1C(F)=C1S
- O=C=C(F)[C]S: ΔE = +0.59 ± 0.02 eV, barrier 0.87 ± 0.02 eV
- O=C(F)C#CS: ΔE = -0.97 ± 0.02 eV, barrier 1.33 ± 0.02 eV
- OC1=C(F)C1=S: ΔE = +0.32 ± 0.02 eV, barrier 1.34 ± 0.02 eV
C=C(O)N=C=N.COC(C)(C)O
- C=C(O)/N=C(/N)OC(C)(C)OC: ΔE = -0.95 ± 0.04 eV, barrier 1.64 ± 0.04 eV
- C/C(O)=N\C(=N)COC(C)(C)O: ΔE = -1.58 ± 0.04 eV, barrier 2.22 ± 0.04 eV
- COC(C)(O)CC/C(O)=N\C=N: ΔE = -1.33 ± 0.04 eV, barrier 2.71 ± 0.04 eV
C#C/C(O)=N\NC
- C=C=C(O)/N=N/C: ΔE = +0.07 ± 0.02 eV, barrier 1.63 ± 0.02 eV
- CC=C=C(O)N=N: ΔE = -0.07 ± 0.02 eV, barrier 3.11 ± 0.02 eV
NCC1(CBr)COCN1
- NCC1([CH-]Br)COC[NH2+]1: ΔE = +2.34 ± 0.03 eV, barrier 2.87 ± 0.03 eV
- C=NC(CN)(CO)CBr: ΔE = +0.51 ± 0.03 eV, barrier 2.96 ± 0.03 eV
- NCC1(CBr)[CH-]OC[NH2+]1: ΔE = +2.92 ± 0.03 eV, barrier 3.61 ± 0.03 eV
- BrCC1=NCOC1.CN: ΔE = +0.75 ± 0.03 eV, barrier 4.08 ± 0.03 eV
- NCC1(CBr)COC=N1.[H][H]: ΔE = +0.71 ± 0.03 eV, barrier 4.10 ± 0.03 eV
C=NO[C@H]1CC[C@@]1(C)N=C
- [CH]NO[C@H]1CC[C@@]1(C)N=C: ΔE = +1.62 ± 0.03 eV, barrier 3.44 ± 0.03 eV
CC(=C=S)[C@@]12N[C@@H]1N2
- CC(=C=S)C(=N)C=N: ΔE = -2.53 ± 0.02 eV, barrier 0.70 ± 0.02 eV
BC[SiH2]C=O.CC(CO)CCl
- BC[SiH2][C@H](O)OC[C@H](C)CCl: ΔE = -0.64 ± 0.03 eV, barrier 1.42 ± 0.03 eV
- CC(C)C[OH+][BH2-]C[SiH](Cl)C=O: ΔE = -2.50 ± 0.03 eV, barrier 2.66 ± 0.03 eV